Calculated relative energies of isomers, kJ/mol (electronic energies, gas phase; best shapes found; machine-learned potential)

| isomer | energy |
|---|---|
| CC[C@]1(C)C[C@@H](C)NO1 | 0 |
| CC[C@]1(C)C[C@H](C)NO1 | 1 ± 3 |
| C[C@H]1CC[C@@](C)(ON)C1 | 2 ± 3 |
| C[C@H]1C[C@@](C)(ON)[C@@H]1C | 69 ± 3 |
| C=CCC(C)(CC)ON | 74 ± 3 |
| C=CCC(C)(CC)[NH2+][O-] | 134 ± 3 |

| isomer | energy |
|---|---|
| C=C(C(=O)F)/C(Cl)=C/OC | 0 |
| COC1CC(C(=O)F)=C1Cl | 34 ± 3 |
| COC1=C(Cl)/C(=C(/O)F)C1 | 126 ± 3 |

| isomer | energy |
|---|---|
| O=C(C[SiH3])NO | 0 |
| C=C(NO)O[SiH3] | 9 ± 2 |
| O/N=C(/O)C[SiH3] | 21 ± 2 |
| ON/C(O)=C/[SiH3] | 83 ± 2 |

| isomer | energy |
|---|---|
| CC=C=C(CC)C(=O)F | 0 |
| CC#C/C(CC)=C(\O)F | 78 ± 3 |
| C=CC1=C(CC)C1(O)F | 145 ± 3 |
| CC/C(C1=CC1)=C(/O)F | 164 ± 3 |

| isomer | energy |
|---|---|
| CC(=O)C#CC1OCC1=O | 0 |
| CC(=O)C1=C=COCC1=O | 8 ± 2 |
| CC1=C=C=COCC(=O)O1 | 44 ± 2 |
| CC(=O)C#CC1=C(O)CO1 | 46 ± 2 |

| isomer | energy |
|---|---|
| O=C1C(S)=NOC1(O)Br | 0 |
| O=C(Br)C1(O)ON=C1S | 71 ± 3 |
| O=NC(S)C(=O)C(=O)Br | 88 ± 3 |
| O=N[C@H]1S[C@@]1(O)C(=O)Br | 112 ± 3 |
| O=N[C@H]1S[C@@](O)(Br)C1=O | 121 ± 3 |
| O=[NH+]C([S-])C(=O)C(=O)Br | 139 ± 3 |

| isomer | energy |
|---|---|
| C=C(SC(C)=O)C(=O)S | 0 |
| C[C@]12OC[C@H](S1)C(=S)O2 | 17 ± 3 |
| S=C1O[C@@H]2CS[C@H]1CO2 | 20 ± 3 |
| C=C1OC(=S)C(CO)S1 | 62 ± 3 |
| C=C1OCC(S)C(=S)O1 | 103 ± 3 |
| C[C@]12OCC(=[S+]1)[C@@H]([S-])O2 | 350 ± 9 |

| isomer | energy |
|---|---|
| CCC1(CC)C=CC(=O)N1 | 0 |
| C=CC1(CC)CCC(=O)N1 | 13 ± 3 |
| CCC1=NC(=O)CC1CC | 16 ± 3 |
| C=CC(CC)(CC)N=C=O | 64 ± 3 |
| CCC(=CCOC#N)CC | 172 ± 3 |
| CCC1(CC)C2CN1C2=O | 294 ± 3 |

| isomer | energy |
|---|---|
| CC[Si](O)(Br)CC | 0 |
| CC[C@H](C)[Si@H](O)Br | 46 ± 2 |
| CC[Si@H](O)[C@H](C)Br | 160 ± 2 |
| CC[SiH](O)CCBr | 167 ± 2 |
| CC[Br+][SiH]([O-])CC | 289 ± 2 |

| isomer | energy |
|---|---|
| NC(=O)C[C@H]1C=CO[C@@H](S)C1 | 0 |
| NC(=O)CC(CC=O)CC=S | 17 ± 3 |
| CC(/C=C\OC=S)CC(N)=O | 42 ± 3 |
| NC(=O)CC(/C=C\O)CC=S | 55 ± 3 |